Calculated start, saddle point and product (gas phase, no zero-point energy; machine-learned potential, ±0.6 kcal/mol)

O=NC1(CBr)OC1=S → O=C=S.[O-][N+]#CCBr (retro-[2+1] cycloaddition)

Start (Å)
O -1.1 2.2 0.6
N -1.1 1.3 -0.2
C -0.1 0.2 0.2
C -0.4 -1.1 -0.3
Br -0.2 -1.2 -2.2
O 0.5 0.3 1.5
C 1.3 0.6 0.5
S 2.7 1.2 0.2
H 0.2 -1.9 0.1
H -1.5 -1.3 -0.2

Saddle point (Å), 11.7 kcal/mol above the start
O -1.2 2.2 0.7
N -1.0 1.3 -0.0
C -0.2 0.3 0.1
C -0.5 -1.1 -0.4
Br 0.1 -1.3 -2.2
O 0.8 0.1 1.7
C 1.3 0.6 0.6
S 2.6 1.2 -0.1
H -0.0 -1.8 0.2
H -1.6 -1.2 -0.4

Product (Å), -43.4 kcal/mol from the start
O -1.0 2.6 0.4
N -1.0 1.4 0.1
C -1.0 0.3 -0.2
C -0.8 -1.1 -0.7
Br 0.0 -1.0 -2.4
O 1.2 -0.0 2.3
C 1.8 0.4 1.4
S 2.7 0.9 0.2
H -0.1 -1.6 -0.0
H -1.7 -1.6 -0.8

Changing bonds at start, saddle and product (Å; atoms numbered as listed): C3–O6 1.48, 1.86, 3.35; C3–C7 1.45, 1.54, 3.29


CC1OC1(C)C → CC(=O)C(C)C

Start (Å)
C -1.7 1.2 -0.7
C -0.8 0.6 0.4
O 0.4 1.3 0.7
C 0.4 -0.1 0.3
C 1.0 -0.3 -1.1
C 0.9 -1.1 1.3
H -1.1 1.3 -1.6
H -2.1 2.1 -0.4
H -2.5 0.5 -0.9
H -1.4 0.4 1.4
H 0.7 -1.3 -1.5
H 0.8 0.5 -1.8
H 2.1 -0.4 -1.0
H 0.6 -2.1 1.0
H 0.4 -0.9 2.3
H 1.9 -1.1 1.4

Saddle point (Å), 57.5 kcal/mol above the start
C -1.7 1.1 -0.3
C -0.3 1.0 0.2
O 0.5 2.0 -0.1
C 0.4 -0.3 0.0
C 1.4 -0.3 -1.0
C 0.2 -1.4 0.9
H -1.7 1.0 -1.3
H -2.2 2.0 0.0
H -2.4 0.3 0.2
H -0.3 1.0 1.4
H 1.5 -1.3 -1.4
H 1.3 0.4 -1.8
H 2.4 -0.1 -0.5
H 0.2 -2.4 0.4
H -0.7 -1.3 1.5
H 1.0 -1.5 1.7

Product (Å), -21.0 kcal/mol from the start
C -1.7 1.2 0.4
C -0.4 1.0 -0.2
O -0.0 1.7 -1.1
C 0.5 -0.2 0.2
C 1.9 -0.1 -0.3
C -0.2 -1.5 -0.1
H -2.5 1.1 -0.3
H -1.8 2.2 0.8
H -1.9 0.5 1.3
H 0.5 -0.1 1.3
H 2.5 -0.9 0.1
H 1.9 -0.1 -1.4
H 2.3 0.9 -0.0
H -0.3 -1.6 -1.2
H -1.3 -1.5 0.2
H 0.3 -2.3 0.3

Bond lengths, start to saddle to product (Å; atoms in order): C2–H10 1.09, 1.12, 2.11; O3–C4 1.44, 2.32, 2.39; C4–H10 2.17, 2.01, 1.10